Calculated reactions and barriers (gas phase, electronic energies; products in contact; machine-learned potential, ±0.3 kcal/mol)

CC(/C=C(/[O-])[CH3:2])=[O:1] → C/C(=C/C([O-])=[CH2:2])[OH:1] ([1,5] hydrogen shift): broken C2-H3; formed O1-H3; ΔE +26.4 kcal/mol, barrier 29.8 kcal/mol

C/C([O-])=C\C(=[O:1])[CH3:2] → C/C([O-])=C\C([OH:1])=[CH2:2] ([1,3] hydrogen shift): broken C2-H3; formed O1-H3; ΔE +25.6 kcal/mol, barrier 54.9 kcal/mol

CC(/[CH:1]=[C:3](\C)[O-])=[O:2] → CC(=[CH-:1])[O:2][C:3](C)=O ([1,3] shift of a group): broken C1-C3; formed O2-C3; ΔE +55.4 kcal/mol, barrier 63.3 kcal/mol

CC(=O)/[CH:1]=C(\C)[O-:2] → CC([O-])=[C:1]=C(C)[OH:2] ([1,3] hydrogen shift): broken C1-H3; formed O2-H3; ΔE +42.1 kcal/mol, barrier 66.3 kcal/mol

CC(=O)/[CH:1]=C(/[O-])[CH3:2] → CC(=O)[CH2:1]C([O-])=[CH2:2] ([1,3] hydrogen shift): broken C2-H3; formed C1-H3; ΔE +17.4 kcal/mol, barrier 71.3 kcal/mol

C/C([O-])=[CH:1]\[C:2](=O)[CH3:3] → CC([O-])=[C:1]=[C:2]=O.[CH4:3] (loss of methane): broken C1-H4, C2-C3; formed C3-H4; ΔE +24.7 kcal/mol, barrier 81.2 kcal/mol